Calculated reaction energies (electronic energies, gas phase; products in contact; ±2 kJ/mol)

# C=CC/N=C(\N)[O-]
1. C=CC/N=C(\[NH-])O; ΔE = 34 kJ/mol
2. C=C/C=N/[C-]=O.N; ΔE = 92 kJ/mol
3. N[C@]1([O-])C[C@@H]2CN21; ΔE = 176 kJ/mol